Reactions found by calculation (gas phase, electronic energies; products apart; machine-learned potential)

C[CH2:1][C:2](C)(CCl)[O:3]C=[NH:4]>>C(=[O:3])[NH2:4].C/[CH:1]=[C:2](/C)CCl
broken C1–H5, C2–O3; formed N4–H5
ΔE = 3.5 ± 0.6 kcal/mol; barrier 43.5 ± 0.6 kcal/mol

CC[C:1](CCl)([CH3:2])[O:3]C=[NH:4]>>C(=[O:3])[NH2:4].CC[C:1](CCl)=[CH2:2]
broken C1–O3, C2–H5; formed N4–H5
ΔE = 4.7 ± 0.6 kcal/mol; barrier 43.6 ± 0.6 kcal/mol

CC[C:1](C)([CH2:2]Cl)[O:3]C=[NH:4]>>C(=[O:3])[NH2:4].CC/[C:1](C)=[CH:2]\Cl
broken C1–O3, C2–H5; formed N4–H5
ΔE = 3.1 ± 0.6 kcal/mol; barrier 44.0 ± 0.6 kcal/mol

CC[C:1](C)([CH2:2]Cl)[O:3]C=[NH:4]>>C(=[O:3])[NH2:4].CC/[C:1](C)=[CH:2]/Cl
broken C1–O3, C2–H5; formed N4–H5
ΔE = 3.2 ± 0.6 kcal/mol; barrier 45.5 ± 0.6 kcal/mol

CC[C:1](CCl)([CH3:2])[O:3]C=N>>CC[C:1](CCl)=[CH2:2].N=C[OH:3]
broken C1–O3, C2–H4; formed O3–H4
ΔE = 15.5 ± 0.6 kcal/mol; barrier 61.5 ± 0.6 kcal/mol

CC[C:1](OC=N)([CH3:2])[CH2:3][Cl:4]>>CC[C:1](OC=N)([CH2:3][CH3:2])[Cl:4]
broken C1–C2, C3–Cl4; formed C1–Cl4, C2–C3
ΔE = 0.5 ± 0.6 kcal/mol; barrier 66.3 ± 0.6 kcal/mol

O=[C:3](O)[S:2][NH2:1]>>O=[C:3](O)[NH2+:1][S-:2]
broken S2–C3; formed N1–C3
ΔE = 27.4 ± 0.3 kcal/mol; barrier 45.1 ± 0.3 kcal/mol

N[S:1][C:2](=O)[OH:3]>>N[SH:1].O=[C:2]=[O:3]
broken S1–C2, O3–H4; formed S1–H4
ΔE = -1.3 ± 0.4 kcal/mol; barrier 47.0 ± 0.3 kcal/mol

O=[C:2](S[NH2:1])[OH:3]>>[O-][C:2]#S#[NH+:1].[OH2:3]
broken N1–H4, C2–O3; formed O3–H4
ΔE = 72.7 ± 0.3 kcal/mol; barrier 60.3 ± 0.3 kcal/mol

O=[C:3]([S:2][NH2:1])[OH:4]>>O=[C:3]([NH2:1])[S:2][OH:4]
broken N1–S2, C3–O4; formed N1–C3, S2–O4
ΔE = 5.9 ± 0.4 kcal/mol; barrier 68.8 ± 0.4 kcal/mol

O[C:2](S[NH2:1])=[O:3]>>O[C:2]1([OH:3])S[NH:1]1
broken N1–H4; formed N1–C2, O3–H4
ΔE = 33.0 ± 0.4 kcal/mol; barrier 70.2 ± 0.4 kcal/mol

C(=[O:1])[C@@:2]12CCC[C@@H](CC1)[C@H:3]2[OH:4]>>C(/[OH:1])=[C:2]1\CCCC([CH:3]=[O:4])CC1
broken C2–C3, O4–H5; formed O1–H5
ΔE = 19.1 ± 0.4 kcal/mol; barrier 33.4 ± 0.4 kcal/mol

O=C[C@@:1]12CCC[C@@H](CC1)[C@H:2]2[OH:3]>>O=C[C@H:1]1CCC[C@H]([CH:2]=[O:3])CC1
broken C1–C2, O3–H4; formed C1–H4
ΔE = 14.3 ± 0.4 kcal/mol; barrier 88.4 ± 0.4 kcal/mol

O=C[C@@]12CCC[C@@H:1](CC1)[C@H:2]2[OH:3]>>O=CC12CCC[C:1](=[CH:2]1)CC2.[OH2:3]
broken C1–H4, C2–O3; formed O3–H4
ΔE = 62.8 ± 0.5 kcal/mol; barrier 93.4 ± 0.5 kcal/mol

O=C[C@]12CC[CH2:1][C@H:2]([C@H]1O)[CH2:3]C2>>O=C[C@@]1(CC[CH3:1])C[CH:3]=[CH:2][C@H]1O
broken C1–C2, C3–H4; formed C1–H4
ΔE = 20.8 ± 0.5 kcal/mol; barrier 95.2 ± 2.1 kcal/mol

F[C:1](Cl)(C1=[C:3]=NC=C1)[F:2]>>F/[C:1](Cl)=C1\C=CN=[C:3]1[F:2]
broken C1–F2; formed F2–C3
ΔE = -65.0 ± 2.1 kcal/mol; barrier 29.0 ± 2.1 kcal/mol